Isomers by computed energy, kJ/mol (gas phase, electronic energies; best shapes found)

| isomer | energy |
|---|---|
| CC1=C(S)PC1 | 0 |
| C=C(C)C(=P)S | 13 ± 2 |
| C[C@]12CP1[C@@H]2S | 14 ± 2 |
| CC12C[PH2]1C2=S | 106 ± 2 |

---

| isomer | energy |
|---|---|
| CC(C)C[Si](C)(C)O | 0 |
| CC[Si](C)(O)C(C)C | 20 ± 2 |
| CC(C)[Si](C)(C)CO | 180 ± 2 |

---

| isomer | energy |
|---|---|
| C=CC=N | 0 |
| C1=CNC1 | 92 ± 1 |
| C1=[NH+][CH-]C1 | 225 ± 1 |

---

| isomer | energy |
|---|---|
| C#CCC/C([O-])=C\C(C)=O | 0 |
| CC(=O)C1C=[C-]CCC1=O | 86 ± 2 |
| [CH-]=C1CCC(=O)C1C(C)=O | 94 ± 2 |

---

| isomer | energy |
|---|---|
| O=C1C=CCNC1 | 0 |
| OC12C=CCN1C2 | 103 ± 2 |
| OC1=C=CCNC1 | 200 ± 2 |

---

| isomer | energy |
|---|---|
| C=CCCC(C)=O | 0 |
| C=CCC(=O)CC | 3 ± 1 |
| C=CCC(C)C=O | 26 ± 1 |
| C=C/C=C/C(C)O | 46 ± 1 |
| C=C/C=C\C(C)O | 52 ± 1 |
| C=CCC(O)C=C | 70 ± 1 |
| C=CCO/C=C\C | 102 ± 1 |
| C=CC[C@H]1O[C@H]1C | 108 ± 1 |
| C=C1C[C@@H]1[C@H](C)O | 127 ± 1 |

---

| isomer | energy |
|---|---|
| Cl[C@H]1[C@H]2CC[C@@]13CNSO[C@@H]23 | 0 |
| O=C[C@@H]1CC[C@@H](CN=S)[C@H]1Cl | 27 ± 9 |
| O[C@H]1[C@@H]2CC[C@@]1(CN=S)[C@H]2Cl | 87 ± 9 |
| [O-][C@H]1[C@@H]2CC[C@@]1(C[NH+]=S)[C@H]2Cl | 203 ± 9 |

---

| isomer | energy |
|---|---|
| C=C=C=C1C=NC=C(C)C1 | 0 |
| C=C=C=C1C[C@]2(C)C=N[C@H]12 | 162 ± 3 |
| C=C1C#CC[C@@]2(C)C=N[C@@H]12 | 170 ± 3 |

---

| isomer | energy |
|---|---|
| C=C(CC#N)C(C)=O | 0 |
| C/C(=C\C=O)CC#N | 27 ± 2 |
| C=C(CC#N)C1CO1 | 128 ± 2 |
| N#CCC1=CC1CO | 221 ± 2 |
| C=[O+][CH-]C(=C)CC#N | 287 ± 2 |

---

| isomer | energy |
|---|---|
| C=C1COCC1=C=C(O)OC | 0 |
| COC=C=C1COC/C1=C/O | 10 ± 2 |
| COC1=C=C2COCC2CO1 | 37 ± 2 |
| COC#CC1=C(CO)COC1 | 48 ± 2 |
| COC=C=C1COCC12CO2 | 74 ± 2 |